Addition, calculated reaction energy and barrier (gas phase, electronic energies; relative to separate molecules; closed-shell steps only; from a machine-learned potential)

reaction energy, barrier in kcal/mol
C=C(O)/N=C/P.ClC1CBN1 | C/C(O)=N/[C@H](P)B1C[C@@H](Cl)N1 | -39.6 ± 0.8 | 48.4 ± 0.8
C=CC1C=C1C.C=NC(=O)Cl | C=CC1C=C1CC/N=C(\O)Cl | -11.5 ± 0.8 | 46.6 ± 0.8
BSCN1CO1.C=NC#COC | BSCN1OC1C(=C=NC)OC | -40.3 ± 0.8 | 57.3 ± 2.2
N#CC(Cl)Cl.O=C1CNSN1 | N=C(OC1=CNSN1)C(Cl)Cl | +8.7 ± 0.8 | 43.4 ± 0.8
C/C(=C\O)CS.C=C(Cl)C(=O)Cl | C[C@](C=O)(CS)[C@@](C)(Cl)C(=O)Cl | -27.7 ± 0.8 | 27.8 ± 0.8
C1=CCSCC1.CC(=N)C(=N)N | CC(=N)C(=N)NC1CCSCC1 | -14.3 ± 0.8 | 39.9 ± 0.8
CC(C)=[BH-]C#[O+].NC(Cl)/[S+]=N/[S-] | CC(C)BC(=O)NC(Cl)SN=S | -24.7 ± 2.2 | 28.4 ± 2.2
NC1C=CON1.O/C(F)=C(/O)P | N[C@H]1C[C@H]([PH2]=C(O)C(=O)F)ON1 | -16.9 ± 0.8 | 20.7 ± 0.8
N/C=C(\Cl)Br.[SiH3]C/C=C/S | N[C@H]([C@@H](C=S)C[SiH3])[C@H](Cl)Br | -21.3 ± 0.7 | 19.5 ± 0.7
O/C=C\NS.O/N=c1/ccnns1 | O/N=C1\SN=NC[C@H]1[C@@H](O)/C=N\S | -22.1 ± 0.9 | 38.1 ± 0.9
NC1C=CON1.O/C(F)=C(/O)P | N[C@H]1NOC[C@@H]1[C@@](O)(P)C(=O)F | -42.4 ± 0.8 | 28.6 ± 0.8
C#CC1=NON1.CS/C(S)=C/S | CSC(S)(C=S)/C=C/C1=NON1 | -38.7 ± 0.9 | 25.1 ± 0.9
CC1[BH2-][NH+]1C.O/C=C/C1CC1 | CC1[BH2-][N+]1(C)C(CO)C1CC1 | -15.1 ± 0.8 | 74.5 ± 0.8
C=C(NF)OC.CC1C(O)=C1F | CO[C@](C)(NF)[C@@]1(O)C(C)=C1F | -37.7 ± 0.8 | 31.8 ± 0.8
C=NC#CBO.CC1=NCNS1 | CC1(CNC#CBO)N=CNS1 | -24.6 ± 0.8 | 43.0 ± 0.9